Calculated relative energies of isomers, kcal/mol (gas phase, electronic energies; best shapes found; from a machine-learned potential, ±0.6 kcal/mol)

isomer,energy
C=CC(=O)C(=C)F,0.0
C=CC1=CC1(O)F,31.6
C=C/C(O)=C/[C]F,45.0
C=CC1(O)C=C1F,47.6
C=C/C(O)=C\[C]F,50.7

isomer,energy
C=C1SC(C)S1,0.0
C=C([S-])/[S+]=C/C,29.8
C=C1S[S+]1[CH-]C,32.9
C=C([S-])/[S+]=C\C,39.8

isomer,energy
C#CC(=S)NCC,0.0
C=C1SC12CCN2,11.9
C#CC(=S)CCN,13.2
C#CC1(S)CCN1,24.6
SC12[C-]=C[NH+]1CC2,72.8

isomer,energy
C/C=C1\SC(=N)C(C)C1=S,0.0
CCC(=S)C(=S)C(C)C#N,10.8
C/C=C(\S)C(=S)C(C)C#N,11.0
CC=C=NC(C)C(S)=C=S,45.4
C/C=C1\SN[C]C(C)C1=S,51.4

isomer,energy
CSC1(CN)CCOC1,0.0
C=CC(CN)(CO)SC,10.7
C=C(CN)CCOSC,24.9

isomer,energy
CSB(Cl)C1(C)COC1=O,0.0
CSB1CO/C(=C(/C)Cl)O1,12.3
CSB1COC(=O)C1(C)Cl,17.1
CS[BH-]1C=[O+]C(=O)C1(C)Cl,57.0

isomer,energy
S=CC1=CCCC1,0.0
C=CC/C=C\C=S,21.9
C1=CCCCSC=1,28.8
C=CCC=C=CS,38.3
C[C@H]1C[C@H]1C#CS,40.9
C=CCCC1=CS1,52.1

isomer,energy
CN(C)OC1=CC(N)CO1,0.0
CN(C)O/C(O)=C1/CC1N,26.1
CN(C)OC#CC(N)CO,37.4

isomer,energy
CN1OCC(=O)N1C,0.0
C/N=[N+](C)\C(O)=C/[O-],5.6
CN1OC=C(O)N1C,23.8
CN1OC=C([O-])[NH+]1C,41.3

isomer,energy
C=C(N)/N=C(\C)ONCC,0.0
C=C(/N=C(\C)N)ONCC,2.6
CCNOC1(C)CC(N)=N1,4.1
C=C([NH-])/[NH+]=C(\C)ONCC,40.7